Computed reactions, easiest found (gas phase, electronic energies; relative to separate molecules; closed-shell steps only)

reaction, reaction energy, barrier (eV)
C/C=C/S.NC(O)SNO>>C[C@H](CS)N(O)S[C@H](N)O  -0.89 ± 0.03  2.32 ± 0.03
C/C=C/S.NC(O)SNO>>CC[C@H](S)N(O)S[C@@H](N)O  -0.98 ± 0.03  2.77 ± 0.09
C/C=C/S.NC(O)SNO>>CC[C@H](S)N[C@H](O)SNO  -0.88 ± 0.03  2.83 ± 0.03